Calculated reactions, lowest barriers found (electronic energies, gas phase; products apart; closed-shell steps only)

Reactant: OC/N=C(\S)CO
Product: C=NC(=S)CO.O
Reaction energy: 53 ± 2 kJ/mol
Barrier: 96 ± 2 kJ/mol

Reactant: OC/N=C(\S)CO
Product: O/C=N\C(=S)CO.[H][H]
Reaction energy: 74 ± 2 kJ/mol
Barrier: 185 ± 2 kJ/mol

Reactant: OC/N=C(\S)CO
Product: C=O.S.[C-]#[N+]CO
Reaction energy: 199 ± 2 kJ/mol
Barrier: 262 ± 2 kJ/mol

Reactant: OC/N=C(\S)CO
Product: C=NC(O)(S)CO
Reaction energy: 13 ± 2 kJ/mol
Barrier: 280 ± 2 kJ/mol


Reactant: C[C@](O)(F)C#C[C@@H]1CO1
Product: CC(=O)C#CC1CO1.F
Reaction energy: 29 ± 3 kJ/mol
Barrier: 177 ± 3 kJ/mol

Reactant: C[C@](O)(F)C#C[C@@H]1CO1
Product: CC(=O)C#CC(C)(O)F
Reaction energy: -116 ± 3 kJ/mol
Barrier: 285 ± 9 kJ/mol


Reactant: C=C1OPC(C)N1C
Product: C=C1O[P-]C(C)[NH+]1C
Reaction energy: 191 ± 2 kJ/mol
Barrier: 218 ± 2 kJ/mol

Reactant: C=C1OPC(C)N1C
Product: C=CPO/C(C)=N/C
Reaction energy: 30 ± 2 kJ/mol
Barrier: 245 ± 3 kJ/mol

Reactant: C=C1OPC(C)N1C
Product: CC1=[N+](C)C(C)[P-]O1
Reaction energy: 70 ± 2 kJ/mol
Barrier: 253 ± 3 kJ/mol

Reactant: C=C1OPC(C)N1C
Product: C=CPOC(=C)NC
Reaction energy: 85 ± 2 kJ/mol
Barrier: 310 ± 2 kJ/mol


Reactant: CC(N)C#CC#CO
Product: CC(N)C#CC=C=O
Reaction energy: -114 ± 2 kJ/mol
Barrier: 253 ± 2 kJ/mol

Reactant: CC(N)C#CC#CO
Product: CC1C#C[C-]=C(O)[NH2+]1
Reaction energy: 232 ± 2 kJ/mol
Barrier: 258 ± 3 kJ/mol

Reactant: CC(N)C#CC#CO
Product: C#CC#CO.CC=N
Reaction energy: 90 ± 2 kJ/mol
Barrier: 314 ± 2 kJ/mol

Reactant: CC(N)C#CC#CO
Product: NC1CC1=C=C=CO
Reaction energy: 33 ± 2 kJ/mol
Barrier: 333 ± 2 kJ/mol

Reactant: CC(N)C#CC#CO
Product: CC1NC1=C=C=CO
Reaction energy: 42 ± 2 kJ/mol
Barrier: 338 ± 3 kJ/mol

Reactant: CC(N)C#CC#CO
Product: CC1N/C1=C/C#CO
Reaction energy: 38 ± 2 kJ/mol
Barrier: 388 ± 3 kJ/mol


Reactant: N=C=C1[C@H](Br)[C@H]2CO[C@]1(N)O2
Product: N=C=C1C(=N)O[C@H](CO)[C@H]1Br
Reaction energy: -16 ± 3 kJ/mol
Barrier: 207 ± 3 kJ/mol

Reactant: N=C=C1[C@H](Br)[C@H]2CO[C@]1(N)O2
Product: N=C=C1C(=N)OC[C@@H](O)[C@H]1Br
Reaction energy: -18 ± 3 kJ/mol
Barrier: 249 ± 3 kJ/mol

Reactant: N=C=C1[C@H](Br)[C@H]2CO[C@]1(N)O2
Product: N=C=C[C@H](Br)[C@H]1COC(=N)O1
Reaction energy: -7 ± 3 kJ/mol
Barrier: 268 ± 3 kJ/mol

Reactant: N=C=C1[C@H](Br)[C@H]2CO[C@]1(N)O2
Product: N=CC1=C(N)O[C@H](C=O)[C@H]1Br
Reaction energy: -93 ± 3 kJ/mol
Barrier: 293 ± 4 kJ/mol


Reactant: C/C=C(/[C@H]1C=CN1)N1N[C@H]1C
Product: C/C=C(/C=C/C=N)N1NC1C
Reaction energy: -99 ± 3 kJ/mol
Barrier: 114 ± 3 kJ/mol

Reactant: C/C=C(/[C@H]1C=CN1)N1N[C@H]1C
Product: C/C=C(/C=C\C=N)N1NC1C
Reaction energy: -91 ± 3 kJ/mol
Barrier: 133 ± 3 kJ/mol

Reactant: C/C=C(/[C@H]1C=CN1)N1N[C@H]1C
Product: C=C/C(=N\[C@H](C)N)[C@H]1C=CN1
Reaction energy: -120 ± 3 kJ/mol
Barrier: 142 ± 9 kJ/mol